Hydrogen shift, calculated (electronic energies, gas phase; closed-shell steps only; machine-learned potential)

reaction energy, barrier in kcal/mol
C=Cc1cccc[n+]1C(C)=O>>C=C=c1cccc/[n+]1=C(\C)O  +36.9 ± 0.8  47.2 ± 0.8
OC1=NSCC1>>OC1=CC[SH+][N-]1  +44.6 ± 0.4  56.0 ± 0.4
CC1ON(C)CNC1=O>>CC1=C([O-])NC[NH+](C)O1  +61.1 ± 0.6  64.5 ± 0.6
C[C@H]1CO[Si@H](O)B1N>>CC1=[B-](N)[SiH](O)[OH+]C1  +58.0 ± 0.6  68.9 ± 0.6
CC(=N)[C@H]1NCN=C[C@H]1C>>CC(=N)C1[NH2+]C[N-]C=C1C  +33.7 ± 0.7  69.0 ± 0.8
NOC1CNCCCO1>>NO[C-]1C[NH2+]CCCO1  +70.4 ± 0.6  76.9 ± 0.6
C[C@H]1[SiH2]CO[C@@H]1F>>C[C@H]1[SiH-]C[OH+][C@@H]1F  +69.0 ± 0.5  78.2 ± 0.5
SC1COC1>>S[C-]1C[OH+]C1  +78.1 ± 0.3  83.1 ± 0.3
COC1=C(S)BNC1>>COC1=CN[BH2-]C1=[SH+]  +21.1 ± 0.6  83.1 ± 0.6
CC1ON(C)CNC1=O>>CC1=C([O-])[NH2+]CN(C)O1  +49.0 ± 0.6  88.4 ± 0.6